Computed reactions, easiest found (gas phase, electronic energies; reactants and products apart; closed-shell steps only)

product, reaction energy, barrier (kcal/mol)

CC#CC#CBr.NC(N)C(=O)Br
C=C=C(C#CBr)C(O)(Br)C(N)N	-4.8 ± 0.8	38.2 ± 0.8  (addition)
C/C(=C\C#CBr)OC(Br)=C(N)N	-18.4 ± 0.8	38.8 ± 0.9  (addition)
CC1=C=C=C(Br)OC1(Br)C(N)N	+14.0 ± 0.8	41.0 ± 0.8  ([4+2] cycloaddition)
CC1=C=C=C(Br)C(Br)(C(N)N)O1	+11.4 ± 0.8	41.0 ± 0.8  ([4+2] cycloaddition)
C=C=C(C#CBr)OC(Br)C(N)N	+7.5 ± 0.8	52.5 ± 0.9  (addition)

---

C=NNCCN(C)C
C#N.CN(C)CCN	-11.4 ± 0.6	58.1 ± 0.6  (loss of hydrogen cyanide)
C=[NH+][N-]CCN(C)C	+19.1 ± 0.6	65.8 ± 0.6  ([1,2] hydrogen shift)
C/N=N/CCN(C)C	+0.1 ± 0.6	66.3 ± 0.6  ([1,3] hydrogen shift)
C=CNN=C.CNC	+18.7 ± 0.6	68.0 ± 0.6  (loss of dimethylamine)

---

N#CC1(CO)C=CCNS1
C=O.N#CC1=CCCNS1	+16.1 ± 0.7	45.5 ± 0.7  (loss of formaldehyde)
N=C=C(/C=C\CN=S)CO	+53.4 ± 2.1	62.1 ± 0.7
C#N.OCC1=CC=CNS1	+24.7 ± 0.7	66.0 ± 0.7  (loss of hydrogen cyanide)
N#C[C@@]12CO[C@@H](CNS1)C2	-9.3 ± 0.7	76.0 ± 0.7
N#C[C@@]12CO[C@@H]1CCNS2	+12.7 ± 0.7	76.3 ± 0.7
N=C1N2CC=CC1(CO)S2	+19.8 ± 0.7	84.3 ± 0.7
C=O.N#CC1C=CCNS1	+20.5 ± 0.7	99.7 ± 0.7  (loss of formaldehyde)

---

C/C=C/N1CCCCC1N
CC/C=N/CCCCC=N	+12.6 ± 0.7	49.4 ± 0.7
C/C=C/NCCCCC=N	+14.1 ± 0.7	64.9 ± 0.7
C/C=C/N(C=N)CCCC	+5.9 ± 0.7	95.9 ± 0.8

---

C=C1CCPC1.CC1=C(O)C1O
CC1(C2(C)C(O)=C2O)CCPC1	-17.6 ± 0.8	41.5 ± 0.8  (addition)
CC1=C(O)[C@@]1(O)[C@@]1(C)CCPC1	-27.0 ± 0.8	42.1 ± 0.8  (addition)
CC1=C(O)[C@@H]1OC[C@H]1CCPC1	-15.0 ± 0.8	74.4 ± 0.9  (addition)

---

CN1OOC1CO
C[N+](=O)C([O-])CO	-30.3 ± 0.5	10.2 ± 2.1  (ring opening)
CN=O.O=CCO	-46.9 ± 0.5	13.3 ± 2.1  (retro-[2+2] cycloaddition)
C=NC(CO)OO	-38.9 ± 0.5	33.3 ± 2.1

---

CCCC1OCC(OC)=C1O
CCC[C@@H]1OC[C@@H](OC)C1=O	-9.7 ± 0.4	64.7 ± 0.4
CC/C=C/C(O)=C(\CO)OC	+2.8 ± 0.5	67.8 ± 0.4
C=C(OC)C(=O)C(O)CCC	-6.7 ± 0.4	96.7 ± 0.5

---

C=C(C)C(N)CC
C=C.CC(C)=CN	+23.1 ± 0.5	60.4 ± 0.5  (loss of ethylene)
CCC1NC1(C)C	+7.7 ± 0.5	75.1 ± 0.5
C=C(C)/C=C/C.N	+10.7 ± 0.5	77.5 ± 0.5  (loss of ammonia)
C[C@@H]1[C@@H](N)C1(C)C	+6.6 ± 0.5	79.6 ± 2.1
C=C(C)C=N.CC	+14.6 ± 0.5	103.7 ± 0.5  (loss of ethane)